Easiest reactions found, calculated (electronic energies, gas phase; products apart; closed-shell steps only; from a machine-learned potential)

NC(C=O)C(=O)NCC(F)F

| product | barrier (kcal/mol) | reaction energy (kcal/mol) | kind |
|---|---|---|---|
| N/C(C=O)=C(/O)NCC(F)F | 56.5 ± 0.8 | 6.6 ± 0.8 | [1,3] hydrogen shift |
| O=C(NCC(F)F)[C@@H]1N[C@H]1O | 69.5 ± 0.8 | 19.9 ± 0.8 |  |
| C=C(F)F.N=C(O)C(N)C=O | 82.8 ± 0.8 | 38.3 ± 0.8 |  |
| C=O.N=CC(=O)NCC(F)F | 113.6 ± 0.8 | 29.0 ± 0.8 | loss of formaldehyde |

CSC(N)C(=O)NCN(C)C

| product | barrier (kcal/mol) | reaction energy (kcal/mol) | kind |
|---|---|---|---|
| CSC(N)/C([O-])=N/C[NH+](C)C | 41.9 ± 0.8 | 15.8 ± 0.8 | [1,3] hydrogen shift |
| CSC(N)C(=O)CN(C)CN | 91.1 ± 0.8 | 13.0 ± 0.8 |  |
| CC(N)=S.CN(C)CNC=O | 110.1 ± 0.8 | 5.8 ± 0.8 |  |

NCC(=O)NCC1CO1

| product | barrier (kcal/mol) | reaction energy (kcal/mol) | kind |
|---|---|---|---|
| CC(=O)CNC(=O)CN | 64.5 ± 2.1 | -28.9 ± 0.6 |  |
| NCC(=O)N/C=C\CO | 66.9 ± 0.7 | -12.9 ± 0.6 |  |
| N/C=C(/O)NCC1CO1 | 67.4 ± 0.6 | 26.4 ± 0.6 | [1,3] hydrogen shift |
| C=C1CO1.N=C(O)CN | 78.7 ± 0.6 | 39.1 ± 0.6 |  |
| N/C=C(/[O-])[NH2+]CC1CO1 | 81.0 ± 0.6 | 41.1 ± 0.6 | [1,3] hydrogen shift |
| CN.O=C=NCC1CO1 | 90.4 ± 0.6 | 22.1 ± 0.6 | loss of methylamine |

CC(=O)OC(N)C(=O)NCBr

| product | barrier (kcal/mol) | reaction energy (kcal/mol) | kind |
|---|---|---|---|
| Br.C=NC(=O)C(N)OC(C)=O | 38.7 ± 0.8 | 31.9 ± 0.8 | loss of hydrogen bromide |
| C=C1O[C@@H](N)[C@](O)(NCBr)O1 | 60.0 ± 0.8 | 30.8 ± 0.8 |  |
| CC(=O)O[C@@H]1N[C@]1(O)NCBr | 65.1 ± 0.8 | 39.8 ± 0.8 |  |
| CC(=O)OC=N.O=CNCBr | 107.5 ± 0.8 | 23.7 ± 0.8 |  |